Loss of hydrogen chloride, calculated barrier and reaction energy (gas phase, no zero-point energy; products apart; closed-shell steps only)

barrier, reaction energy in kcal/mol
C[C@@]1([SiH3])CC[C@](N)(Cl)C12CC2>>CC1([SiH3])CCC(=N)C12CC2.Cl  19.0 ± 0.8  11.7 ± 0.8
ClC1NOCS1>>C1=NOCS1.Cl  24.8 ± 0.4  1.1 ± 0.4
O=C1NC(Cl)C=C=C1Cl>>Cl.O=C1N=CC=C=C1Cl  34.6 ± 2.2  30.1 ± 0.7
CCCC(Cl)SN(C)CCl>>CC/C=C/SN(C)CCl.Cl  47.1 ± 0.7  19.3 ± 0.7
CCC1(C(C)Cl)CC1>>C=CC1(CC)CC1.Cl  49.7 ± 0.6  20.6 ± 0.6
N=C(Cl)C(C=O)NN>>Cl.N=C=C(C=O)NN  50.0 ± 0.6  24.5 ± 0.6
CC(C)CONCl>>CC1CNOC1.Cl  51.8 ± 2.1  -14.7 ± 0.5
C[C@]1(Cl)C[C@@H](NN)C1>>CC1=CC(NN)C1.Cl  52.8 ± 0.6  23.9 ± 0.6
C=C([C@@H](C)F)[C@](C)(F)Cl>>C=C(F)C(=C)C(C)F.Cl  54.9 ± 0.7  16.9 ± 0.6
CC[C@@H](Cl)[C@](C)(S)CF>>C/C=C\C(C)(S)CF.Cl  56.6 ± 0.6  19.1 ± 0.6
C=CCN1NC1Cl>>C=CCN1C=N1.Cl  57.0 ± 0.5  30.3 ± 0.5
C=C(CC)C1(Cl)CC1>>C=C(CC)C1=CC1.Cl  64.1 ± 0.6  37.8 ± 0.6
O=C1C[C@@H]2CN2[C@H]1Cl>>Cl.O=C1C=CN2CC12  76.3 ± 0.6  11.3 ± 0.6